Computed activation energies (gas phase, electronic energies)

**CC[C@H]1N=C[C@H]1SC**

| product | barrier (kJ/mol) | kind |
|---|---|---|
| CC/C=N\C=C\SC | 128 ± 2 | ring opening |
| CC/C=N/C=C\SC | 140 ± 2 | ring opening |
| C#N.CC/C=C/SC | 293 ± 9 | retro-[2+2] cycloaddition |